Calculated start, saddle point and product (gas phase, electronic energies; ±3 kJ/mol)

O=C(F)N1C2=NO[C@H](C2)[C@H]1O → O=CC1C/C(=N\C(=O)F)NO1

Start (Å)
O -2.2 -0.1 -2.1
C -2.0 -0.1 -1.0
F -2.8 -0.7 -0.1
N -1.0 0.5 -0.3
C 0.3 0.8 -1.0
N 0.9 1.7 -0.3
O 1.9 1.0 0.4
C 1.2 -0.3 0.5
C 1.0 -0.5 -1.0
C -0.3 -0.1 0.9
O -0.4 0.7 2.0
H 1.8 -1.0 1.1
H 2.0 -0.5 -1.5
H 0.4 -1.4 -1.3
H -0.8 -1.0 1.2
H 0.1 1.5 1.8

Saddle point (Å), 51 kJ/mol above the start
O -1.9 -0.2 -2.3
C -2.0 -0.0 -1.2
F -2.9 -0.6 -0.4
N -1.2 0.7 -0.4
C 0.1 0.9 -0.8
N 0.8 1.8 -0.1
O 1.9 0.9 0.5
C 1.2 -0.3 0.5
C 0.9 -0.4 -1.0
C -0.1 -0.2 1.3
O -0.1 0.7 2.2
H 1.9 -1.1 0.9
H 1.7 -0.4 -1.6
H 0.2 -1.3 -1.2
H -0.8 -1.0 1.4
H 0.6 1.4 1.9

Product (Å), -223 kJ/mol from the start
O -1.7 -0.6 -2.3
C -2.0 0.4 -1.8
F -3.3 0.8 -1.9
N -1.3 1.3 -1.0
C -0.2 0.8 -0.5
N 0.6 1.6 0.2
O 1.7 1.0 0.7
C 1.4 -0.4 0.7
C 0.5 -0.5 -0.5
C 0.6 -0.8 1.9
O 0.2 -0.1 2.7
H 2.3 -1.0 0.6
H 1.0 -0.7 -1.5
H -0.3 -1.3 -0.5
H 0.4 -1.9 2.0
H 0.3 2.4 0.8

Changing bonds at start, saddle and product (Å; atoms numbered as listed): N4–C10 1.53, 2.20, 4.06; O11–H16 0.97, 0.98, 3.17; N6–H16 2.33, 2.09, 1.01